Calculated relative energies of isomers, kcal/mol (gas phase, no zero-point energy; best shapes found; ±0.6 kcal/mol)

| isomer | energy |
|---|---|
| C=C1[C@H](C)C[C@H](O)[C@@H]1Cl | 0.0 |
| C/C=C(/C)C(Cl)C(C)=O | 3.5 |
| C=C(O)C(Cl)/C(C)=C\C | 13.5 |
| C=C[C@]1(C)C[C@@H](O)[C@@H]1Cl | 19.3 |
| C=C[C@]1(C)[C@@H](Cl)[C@@]1(C)O | 25.2 |
| C=C[C@]1(C)[C@H](Cl)[C@@]1(C)O | 26.8 |
| C[C@H]1C[C@@]2(O)[C@H](Cl)[C@@]12C | 28.7 |

| isomer | energy |
|---|---|
| CC(=O)C1OCCP1ON | 0.0 |
| C/C(O)=C1/OCCP1ON | 1.3 |
| C=CP(ON)/C(O)=C(\C)O | 14.9 |

| isomer | energy |
|---|---|
| C/C=C(C)\C(Br)=C\N | 0.0 |
| C=C/C(C)=C(/Br)CN | 6.9 |
| CC1=C(Br)[C@H](N)[C@@H]1C | 8.9 |

| isomer | energy |
|---|---|
| C/C=C/N1CCCC1C | 0.0 |
| C=CN(/C=C/C)C(C)C | 14.2 |
| C/C=C/[N+](=C/C)[C-](C)C | 50.0 |
| C=C[NH+](/C=[C-]/C)C(C)C | 84.9 |

| isomer | energy |
|---|---|
| C=C(C)CO[PH](BC)=NC | 0.0 |
| C=C(C)CON(C)PBC | 36.2 |
| C=C(C)CO[NH+](C)/P=[BH-]/C | 42.5 |

| isomer | energy |
|---|---|
| C=C=C1CC(F)=CS1 | 0.0 |
| C#CC1(F)SCC1=C | 20.5 |
| C#CC(=S)C1(F)CC1 | 23.1 |
| C#C[C@]12C[C@@]1(F)CS2 | 27.8 |
| C#CC1=CC1(F)CS | 42.0 |